Easiest reactions found, calculated (electronic energies, gas phase; products apart; from a machine-learned potential)

product, barrier, reaction energy (kcal/mol)

COCOC(=O)/C=C/CC(=O)O
C=CCC(=O)OCOC.O=C=O	48.7 ± 0.5	-2.5 ± 0.5
C/C=C/C(=O)OCOC.O=C=O	75.2 ± 0.5	-7.1 ± 0.5
COCOC(=O)[C@H]1C=C[C@@H](O)O1	88.2 ± 2.1	22.8 ± 0.5